Computed barriers and reaction energies (gas phase, no zero-point energy; products apart; closed-shell steps only; from a machine-learned potential)

reactant: C/C(=C(\N)[C:2]1=C[NH:3]1)[OH:1]
product: CC(C(N)=[C:2]=C[NH2:3])=[O:1]
bonds: broken O1–H4, C2–N3; formed N3–H4
reaction energy: -2.04 ± 0.02 eV
barrier: 0.37 ± 0.02 eV

reactant: C/[C:1](O)=C(\N)C1=C[NH:2]1
product: C[CH:1](O)/C(N)=C1C=[N:2]/1
bonds: broken N2–H3; formed C1–H3
reaction energy: -0.36 ± 0.02 eV
barrier: 1.96 ± 0.02 eV

reactant: O=C=C[O:5][C@:4]12SCO[C@@:2]1([NH2:1])[NH:3]2
product: C1O[C:2](=[NH:1])[C:4](=[NH:3])S1.O=C=C[OH:5]
bonds: broken N1–H6, C2–N3, C4–O5; formed O5–H6
reaction energy: -0.47 ± 0.03 eV
barrier: 0.82 ± 0.03 eV

reactant: N[C@@]12OCS[C@]1(O[CH:2]=[C:3]=O)[NH:1]2
product: N[C@@]12OCS[C@@]13O[CH2:2][C:3](=O)[N:1]23
bonds: broken N1–H4; formed N1–C3, C2–H4
reaction energy: -1.51 ± 0.03 eV
barrier: 2.19 ± 0.03 eV

reactant: O=[C:3]=[CH:2]O[C@@]12N[C@]1([NH2:1])OCS2
product: O=[C:3]1[NH:1][C@]23N[C@@]2(O[CH2:2]1)SCO3
bonds: broken N1–H4; formed N1–C3, C2–H4
reaction energy: -1.79 ± 0.03 eV
barrier: 2.19 ± 0.03 eV

reactant: N[C@@:1]12OCS[C@:3]1(OC=[C:4]=O)[NH:2]2
product: [NH2+]=[C:1]1OCS[C:3](O/C=[CH:4]/[O-])=[N:2]1
bonds: broken C1–C3, N2–H5; formed C4–H5
reaction energy: -0.48 ± 0.03 eV
barrier: 2.26 ± 0.09 eV

reactant: N[C@@]12OCS[C@:2]1([O:3]C=[C:4]=O)[NH:1]2
product: NC12OCS[C:2]1=[N:1]2.O=[CH:4]C=[O:3]
bonds: broken N1–H5, C2–O3; formed C4–H5
reaction energy: 1.28 ± 0.03 eV
barrier: 2.52 ± 0.03 eV

reactant: C[C@@H:1]1[CH2:2][C@@:3]1(C)CC=O
product: C[C:1]([CH3:2])=[C:3](C)CC=O
bonds: broken C1–H4, C2–C3; formed C2–H4
reaction energy: -0.31 ± 0.01 eV
barrier: 2.99 ± 0.01 eV

reactant: C[C@@H:1]1[CH2:2][C@@:3]1(C)CC=O
product: C[C:1](=[CH2:2])[CH:3](C)CC=O
bonds: broken C1–H4, C2–C3; formed C3–H4
reaction energy: -0.28 ± 0.01 eV
barrier: 3.01 ± 0.01 eV

reactant: C[C@@H]1C[C@@]1(C)[CH2:1]C=[O:2]
product: C[C@@H]1C[C@@]1(C)/[CH:1]=C/[OH:2]
bonds: broken C1–H3; formed O2–H3
reaction energy: 0.37 ± 0.01 eV
barrier: 3.02 ± 0.02 eV

reactant: C[C@@H:1]1C[C@@:2]1(C)[CH2:3]C=[O:4]
product: C(=[CH2:3])[OH:4].C[C:1]1=[C:2](C)C1
bonds: broken C1–H5, C2–C3; formed O4–H5
reaction energy: 2.27 ± 0.01 eV
barrier: 3.18 ± 0.01 eV

reactant: C[C@@]1(C[CH:3]=[O:4])C[C@H:2]1[CH3:1]
product: CC1(C[CH2:3][OH:4])C[C:2]1=[CH2:1]
bonds: broken C1–H5, C2–H6; formed C3–H6, O4–H5
reaction energy: 0.95 ± 0.01 eV
barrier: 3.44 ± 0.02 eV